Calculated reactions (electronic energies, gas phase; closed-shell steps only)

Reactions of [CH2+]/C(C)=C/CC
→ [CH2+]C(C)=C(C)C: barrier 143 ± 1 kJ/mol
→ C[CH+]/C=C/CC: barrier 214 ± 1 kJ/mol

---

Reactions of C/C(O)=[O+]/CS
→ CC(=O)OC[SH2+]: barrier 49 ± 2 kJ/mol  ([1,5] hydrogen shift)
→ C=S.CC(O)=[OH+]: barrier 70 ± 2 kJ/mol

---

Reactions of C/C(N)=C1\CCN=C1Cl
→ CC1=C2CCN=C2N1.Cl: barrier 295 ± 3 kJ/mol  (loss of hydrogen chloride)
→ C=C([NH3+])C1=C(Cl)[N-]CC1: barrier 309 ± 3 kJ/mol  ([1,3] hydrogen shift)
→ CC(=N)C1=C(Cl)NCC1: barrier 324 ± 3 kJ/mol  ([1,5] hydrogen shift)

---

Reactions of N[C@H]1CO[C@@]2(O)C[C@@H]12
→ C[C@@H]1C(=O)OC[C@@H]1N: barrier 199 ± 2 kJ/mol
→ N[C@@H](CO)[C@@H]1CC1=O: barrier 208 ± 2 kJ/mol
→ NC1CCC(=O)OC1: barrier 270 ± 2 kJ/mol
→ N[C@@H](CO)[C@@H]1C=C1O: barrier 318 ± 2 kJ/mol

---

Reactions of C=CC(F)OC(=O)CCCO
→ O=C(CCCO)OC/C=C/F: barrier 196 ± 3 kJ/mol  ([3,3] sigmatropic shift)
→ C=C=CF.O=C(O)CCCO: barrier 282 ± 3 kJ/mol
→ C=CCC(=O)OC(F)C=C.O: barrier 299 ± 3 kJ/mol  (loss of water)
→ C=CC(F)O/C(O)=C\CCO: barrier 313 ± 3 kJ/mol  ([1,3] hydrogen shift)
→ C=CC(O)F.O=C=CCCO: barrier 315 ± 3 kJ/mol
→ C=CC(F)OC(=O)CC.C=O: barrier 399 ± 3 kJ/mol  (loss of formaldehyde)

---

Reactions of C=CC(OC(=O)CF)C(=O)O
→ O=C(O)/C=C/COC(=O)CF: barrier 179 ± 3 kJ/mol  ([3,3] sigmatropic shift)
→ C/C=C/OC(=O)CF.O=C=O: barrier 180 ± 3 kJ/mol  (loss of carbon dioxide)
→ C=C[C@H]1O[C@@](O)(CF)OC1=O: barrier 185 ± 3 kJ/mol
→ C=CC1O/C(=C/F)OC1(O)O: barrier 260 ± 3 kJ/mol
→ C=CC(O/C(O)=C\F)C(=O)O: barrier 319 ± 3 kJ/mol  ([1,3] hydrogen shift)
→ C=CCOC(=O)CF.O=C=O: barrier 335 ± 3 kJ/mol  (loss of carbon dioxide)
→ O=C(CF)OC1CCOC1=O: barrier 337 ± 3 kJ/mol
→ O=C(CF)OC1=CCOC1O: barrier 346 ± 3 kJ/mol